Calculated reactions, lowest barriers found (gas phase, electronic energies; reactants and products apart; closed-shell steps only)

# CC(C)(C)/C=C/C=N\C(=O)O

| product | barrier (kJ/mol) | reaction energy (kJ/mol) | kind |
|---|---|---|---|
| CC(C)(C)/C=C/C=N.O=C=O | 138 ± 3 | -25 ± 3 | loss of carbon dioxide |
| CC(C)(C)C=C=CN=C(O)O | 193 ± 3 | 111 ± 3 | [1,5] hydrogen shift |
| CC(C)(C)[C@@H]1[C@@H]2N=C(O)O[C@@H]21 | 270 ± 4 | 93 ± 3 |  |
| CC(C)(C)CC1C=NC(=O)O1 | 285 ± 3 | -24 ± 3 |  |

# CC1C=CCC(F)=C=N1

| product | barrier (kJ/mol) | reaction energy (kJ/mol) | kind |
|---|---|---|---|
| C/C=C/[C@@H]1C[C@]1(F)C#N | 64 ± 3 | -102 ± 3 | [3,3] sigmatropic shift |
| C/C=C\[C@@H]1C[C@]1(F)C#N | 104 ± 9 | -97 ± 3 | [3,3] sigmatropic shift |

# C=CC(=N)CF.CC1CCN=N1

| product | barrier (kJ/mol) | reaction energy (kJ/mol) | kind |
|---|---|---|---|
| CC1CCN2CC=C(CF)NN12 | 130 ± 4 | -6 ± 4 | [4+2] cycloaddition |
| C=CC(N)(CF)N1CCC(C)=N1 | 132 ± 4 | -83 ± 4 | addition |
| CC1=NN(CCC(=N)CF)CC1 | 163 ± 4 | -98 ± 4 | addition |
| CC1=NN(C(C)C(=N)CF)CC1 | 169 ± 4 | -103 ± 4 | addition |
| CC1CC=NN1CCC(=N)CF | 201 ± 4 | -92 ± 4 | addition |
| C[C@@H]1N=NC[C@H]1CCC(=N)CF | 348 ± 4 | -89 ± 4 | addition |

# F/C=C1/OC2CC1=CNO2

| product | barrier (kJ/mol) | reaction energy (kJ/mol) | kind |
|---|---|---|---|
| C=C(C=N)/C(=C\F)OC=O | 20 ± 3 | -271 ± 3 |  |

# O=C(Br)C1[SiH2]S1

| product | barrier (kJ/mol) | reaction energy (kJ/mol) | kind |
|---|---|---|---|
| O=C=CS[SiH2]Br | 87 ± 2 | -82 ± 2 |  |
| BrC1=CS[SiH2]O1 | 99 ± 2 | -95 ± 2 | [1,3] shift of a group |
| O=C1S[SiH2]C1Br | 134 ± 2 | -35 ± 2 |  |
| Br.O=C=C1[SiH2]S1 | 164 ± 2 | 133 ± 2 | loss of hydrogen bromide |

# C[C@@H]1OCO[C@@]1(S)Cl

| product | barrier (kJ/mol) | reaction energy (kJ/mol) | kind |
|---|---|---|---|
| CC(OCO)C(=S)Cl | 161 ± 2 | 19 ± 2 |  |

# CC(C=N)C/C=C/F

| product | barrier (kJ/mol) | reaction energy (kJ/mol) | kind |
|---|---|---|---|
| C=CC(F)N/C=C/C | 213 ± 3 | 4 ± 2 | [3,3] sigmatropic shift |
| C=CC=N.C=CCF | 253 ± 2 | 101 ± 2 |  |
| C/C=C/N.C=C=CF | 301 ± 2 | 178 ± 2 |  |
| C[C@@H]1C=C[C@H](F)NC1 | 302 ± 2 | -76 ± 2 |  |
| C=CCF.CC=C=N | 326 ± 2 | 131 ± 2 |  |
| C#CCC(C)C=N.F | 327 ± 2 | 98 ± 2 | loss of hydrogen fluoride |

# N=C(O)C1=NC(C=O)C1

| product | barrier (kJ/mol) | reaction energy (kJ/mol) | kind |
|---|---|---|---|
| C=C(/N=C\C=O)C(=N)O | 118 ± 3 | -9 ± 3 | ring opening |
| C=C(/N=C/C=O)C(=N)O | 134 ± 3 | -26 ± 3 | ring opening |
| NC(=O)C1=NC(C=O)C1 | 152 ± 3 | -53 ± 3 | [1,3] hydrogen shift |
| C=CC=O.N#CC(=N)O | 192 ± 9 | 15 ± 3 | retro-[2+2] cycloaddition |
| N=C(O)C1=C[C@@H]2[C@H](O)N12 | 224 ± 3 | 127 ± 3 |  |

# C[C@@H]1O[C@H]1OCCl

| product | barrier (kJ/mol) | reaction energy (kJ/mol) | kind |
|---|---|---|---|
| C=CC(O)OCCl | 255 ± 2 | -45 ± 2 |  |
| CC(=O)COCCl | 257 ± 9 | -80 ± 2 |  |

# C[C@@H](Br)[C@]1(C)C[C@@H]1F

| product | barrier (kJ/mol) | reaction energy (kJ/mol) | kind |
|---|---|---|---|
| Br.C=C[C@]1(C)C[C@@H]1F | 201 ± 2 | 104 ± 3 | loss of hydrogen bromide |
| C/C(F)=C(\C)C(C)Br | 289 ± 2 | -50 ± 2 |  |
| C/C(Br)=C(\C)C(C)F | 293 ± 9 | -41 ± 2 |  |
| C/C(Br)=C(/C)C(C)F | 297 ± 3 | -37 ± 2 |  |
| CC(Br)C1(C)C=C1.F | 341 ± 2 | 151 ± 2 | loss of hydrogen fluoride |

# CC(C)CC1(O)CS1

| product | barrier (kJ/mol) | reaction energy (kJ/mol) | kind |
|---|---|---|---|
| CC(C)CC(=O)CS | 107 ± 2 | -41 ± 2 |  |
| CC(C)/C=C(/O)CS | 190 ± 2 | 6 ± 2 |  |
| CSC(=O)CC(C)C | 231 ± 9 | -74 ± 2 |  |
| CC(C)CC(=S)CO | 275 ± 3 | 1 ± 2 |  |
| CC(C)CC1=CS1.O | 332 ± 2 | 179 ± 2 | loss of water |

# C=CN(N)OC.N#C/C(Cl)=C/O

| product | barrier (kJ/mol) | reaction energy (kJ/mol) | kind |
|---|---|---|---|
| CON(N)[C@@H]1CN=C=C(Cl)[C@@H]1O | 178 ± 4 | 96 ± 4 | [4+2] cycloaddition |